Computed reactions and their energies (gas phase, no zero-point energy; products apart; closed-shell steps only; from a machine-learned potential)

From C=C=C(C=O)/C=C/C

| product | reaction energy (kJ/mol) | kind |
|---|---|---|
| C=C1C(C=O)=CC1C | -5 ± 1 | ring closure (ring of 4) |
| C=C1OC=C1/C=C/C | 62 ± 2 | ring closure (ring of 4) |
| C#CC(=C\O)/C=C/C | 21 ± 1 | [1,5] hydrogen shift |
| C#C/C(C=O)=C\CC | 10 ± 1 | [1,5] hydrogen shift |
| CC1C=CC(C=O)=C1 | -124 ± 1 |  |
| C=CC1C(C)=C1C=O | 87 ± 1 |  |
| C#CC.CC#CC=O | 174 ± 1 |  |
| C=C/C=C(\C=C)C=O | -53 ± 1 | [1,5] hydrogen shift |

---

From CCSC(C)(CC)OCN

| product | reaction energy (kJ/mol) | kind |
|---|---|---|
| C/C=C(\C)SCC.NCO | 59 ± 3 |  |

---

From CC(=S)CC(C)(N)ON

| product | reaction energy (kJ/mol) | kind |
|---|---|---|
| CC(=N)CC(C)=S.[NH3+][O-] | 169 ± 3 |  |
| C=C(C)S.CC(=N)ON | 63 ± 3 |  |
| CC(=N)CC(C)=S.NO | 66 ± 3 |  |
| C[C@@]1(N)C[C@](C)(N)OS1 | -150 ± 3 |  |

---

From CCCC[SiH2]SN

| product | reaction energy (kJ/mol) | kind |
|---|---|---|
| CCCC[SiH-]S[NH3+] | 184 ± 2 | [1,3] hydrogen shift |
| CCCCS[SiH2]N | -119 ± 2 |  |
| CCCC.N1[SiH2]S1 | 91 ± 2 |  |